Calculated relative energies of isomers, kJ/mol (electronic energies, gas phase; best shapes found; from a machine-learned potential, ±2 kJ/mol)

C=CC1=NCC1Cl  0
C#CC(Cl)CN=C  78
C=NCC=C=CCl  79
ClC1CN2CC=C12  173